Lowest calculated barriers found (electronic energies, gas phase; relative to separate molecules; products apart, ions in contact; closed-shell steps only; machine-learned potential)

product, barrier, reaction energy (kJ/mol)

Start: CCCNCC.COC(=S)CO
CCNC[C@H](C)[C@@](S)(CO)OC	280 ± 4	-23 ± 4  (addition)
Start: O=C1CC2CC2=NO1
C=CCC#N.O=C=O	83 ± 2	-319 ± 2  (loss of carbon dioxide)
OC1=CC2CC2=NO1	282 ± 2	79 ± 2  ([1,3] hydrogen shift)
Start: O=C(CS)[C@@]12CC[C@@H](CC1)O2
O[C@]1([C@@]23CC[C@@H](CC2)O3)CS1	160 ± 3	37 ± 3
CCC1(C(=O)CS)CC=CO1	470 ± 9	49 ± 3
C=S.O=C[C@@]12CC[C@@H](CC1)O2	483 ± 3	140 ± 3
Start: CCN/C(Cl)=N/OC
CCN=C=NOC.Cl	180 ± 2	113 ± 2  (loss of hydrogen chloride)
CC/N=C(\Cl)NOC	207 ± 2	22 ± 2  ([1,3] hydrogen shift)
C=C.CONC(=N)Cl	235 ± 2	112 ± 2  (loss of ethylene)
C=C.CO/N=C(/N)Cl	344 ± 2	91 ± 2  (loss of ethylene)
CC/N=C(/Cl)NOC	405 ± 2	44 ± 2
Start: [O-]/C(F)=C\Br
F.[O-]C#CBr	125 ± 1	66 ± 1  (loss of hydrogen fluoride)
[O-]/C(Br)=C\F	156 ± 2	18 ± 2
Start: C=C(N)/C=C\F.ONCCF
C/C(N)=C\[C@H](F)[C@H](F)CNO	249 ± 3	-112 ± 3  (addition)
C/C(N)=C\[C@H](F)[C@@H](F)CNO	250 ± 3	-104 ± 3  (addition)
Start: O=C1CC(=O)N(CF)C(=O)N1
O=C1CC(O)=NC(=O)N1CF	198 ± 3	57 ± 3  ([1,3] hydrogen shift)
O=C1CC(=O)N(CF)C(O)=N1	204 ± 3	79 ± 3  ([1,3] hydrogen shift)
O=c1cc(O)[nH]c(=O)n1CF	273 ± 3	36 ± 3  ([1,3] hydrogen shift)
O=C=CC(=O)NC(=O)NCF	307 ± 3	140 ± 3
NC(=O)N(CF)C(=O)C=C=O	308 ± 3	110 ± 3
O=C1CC(=O)O/C(=N\CF)N1	373 ± 3	110 ± 3  ([1,3] shift of a group)
CC(=O)N(CF)C(=O)N=C=O	472 ± 3	83 ± 3
Start: CCSC#CC(C)(C)N(C)C
C=C.CN(C)C(C)(C)C=C=S	177 ± 3	61 ± 3  (loss of ethylene)